Partners for COC(=O)OCCF: lowest calculated barriers found (electronic energies, gas phase; reactants and products apart; ±0.03 eV)

| partner | products | barrier (eV) | reaction energy (eV) |
|---|---|---|---|
| formic acid | COC(O)(OC=O)OCCF | 0.77 | 0.42 |
| methylborane | CBOCCF.COC=O | 0.78 | -1.57 |
| vinyl alcohol | COC(O)(CC=O)OCCF | 1.26 | -0.10 |
| hydrogen fluoride | COC(O)(F)OCCF | 1.37 | 0.28 |
| hydroxylamine | COC(=O)NO.OCCF | 1.68 | 0.02 |
| 1,3-butadiene | COC1(OCCF)CC=CCO1 | 2.13 | -0.10 |